Computed barriers and reaction energies (gas phase, no zero-point energy; reactants and products apart; from a machine-learned potential, ±3 kJ/mol)

CC(=O)CC(=[O:1])[O:2][C:3](C)=O.[ClH:4]>>CC(=O)CC([OH:1])=[O:2].C[C:3](=O)[Cl:4]
broken O2-C3, Cl4-H5; formed O1-H5, C3-Cl4
barrier 63 kJ/mol, energy change -7 kJ/mol

CC(=O)C[C:1](=O)[O:2]C(C)=O.[ClH:3]>>CC(=O)C[C:1](=O)[Cl:3].CC(=O)[OH:2]
broken C1-O2, Cl3-H4; formed C1-Cl3, O2-H4
barrier 119 kJ/mol, energy change -2 kJ/mol

CC(=O)OC(=O)C[C:1](C)=[O:2].[ClH:3]>>CC(=O)OC(=O)C[C:1](C)([OH:2])[Cl:3]
broken Cl3-H4; formed C1-Cl3, O2-H4
barrier 120 kJ/mol, energy change -38 kJ/mol

CC(=O)C[C:1](OC(C)=O)=[O:2].[ClH:3]>>CC(=O)C[C:1](OC(C)=O)([OH:2])[Cl:3]
broken Cl3-H4; formed C1-Cl3, O2-H4
barrier 133 kJ/mol, energy change -17 kJ/mol